Computed activation energies (gas phase, no zero-point energy; ±0.03 eV)

Start: C=C1O/C(=N/N)C[SiH](O)C1=O
→ CC(=C=O)O/C(C[Si-]=[OH+])=N/N: activation energy 2.24 eV
→ C=CO/C(C[Si](O)=C=O)=N/N: activation energy 2.82 eV
→ C=C1OC(C)=[N+](N)[SiH]([O-])C1=O: activation energy 3.04 eV
→ C#CC(=O)[SiH](O)C/C(O)=N\N: activation energy 3.39 eV